Retro-[4+2] cycloaddition: 10 computed examples (gas phase, no zero-point energy; closed-shell steps only; ±0.03 eV)

barrier in eV
CCC1=C=C(F)OCC1 | C=C(C#CF)CC.C=O | 2.21
C=C1N=CN(N)C(C(C)O)=N1 | C=C=N/C=N/N.CC(O)C#N | 2.46
OC1C=C=NCC1 | C=C.N#C/C=C/O | 1.01
OC1C=C=NCC1 | C#CN=C.C=CO | 2.04
CC12N=C(CCN1)CO2 | C=C1COC(C)=N1.C=N | 0.48
CN1CN=C(O)CO1 | C=NC(=C)O.CN=O | 2.28
FC1=C2O[C@@H](Cl)C[C@H]12 | C=CCl.O=C1C=C1F | 1.08
C=NC1=C(OC)CCCN1 | C=C.C=NC(=N)C(=C)OC | 2.59
CC1CSC(Br)=C(O)C1 | C=C(O)C(=S)Br.C=CC | 2.48
CC1=C(N)COC(O)(CO)S1 | C=C(N)C(C)=S.O=C(O)CO | 1.36